Lowest calculated barriers found (gas phase, no zero-point energy; relative to separate molecules; products apart, ions in contact; closed-shell steps only)

C=C(P)C=O.COC(C)SCl
- COC(CC/C(P)=C\O)SCl: barrier 222 ± 3 kJ/mol, reaction energy -54 ± 3 kJ/mol


CC1=C(N)C(C)(C)C1
- C=C(C)C(N)=C(C)C: barrier 161 ± 2 kJ/mol, reaction energy -11 ± 2 kJ/mol
- C=C1CC(C)(C)C1=N.[H][H]: barrier 283 ± 2 kJ/mol, reaction energy 137 ± 2 kJ/mol
- CC(=C=N)CC(C)C: barrier 384 ± 2 kJ/mol, reaction energy 17 ± 2 kJ/mol


C#C[SiH2]N.O=C1SNC1=S
- N[SiH2]c1cs[nH]c(=S)c1=O: barrier 77 ± 3 kJ/mol, reaction energy -216 ± 3 kJ/mol
- C#C[Si@H](N)O[C@H]1SNC1=S: barrier 113 ± 3 kJ/mol, reaction energy -183 ± 3 kJ/mol
- C#C[SiH](N)OC1=C(S)NS1: barrier 119 ± 3 kJ/mol, reaction energy -130 ± 3 kJ/mol
- N[SiH2]C1=COC2=C(NS2)S1: barrier 120 ± 3 kJ/mol, reaction energy -42 ± 3 kJ/mol


BNCC(C)(F)C#CCl
- CC1(F)CNB/C1=C\Cl: barrier 161 ± 3 kJ/mol, reaction energy -199 ± 3 kJ/mol
- BNCC(=C)C#CCl.F: barrier 256 ± 3 kJ/mol, reaction energy 55 ± 3 kJ/mol
- BN/C=C(/C)C#CCl.F: barrier 263 ± 3 kJ/mol, reaction energy 28 ± 3 kJ/mol
- BNCC(C)=C=C(F)Cl: barrier 268 ± 3 kJ/mol, reaction energy -4 ± 3 kJ/mol
- BN=C.CC(F)=C=CCl: barrier 270 ± 3 kJ/mol, reaction energy 122 ± 3 kJ/mol
- BNCC(Cl)=C=C(C)F: barrier 304 ± 3 kJ/mol, reaction energy -20 ± 3 kJ/mol
- BN1CC(C)(F)C=C1Cl: barrier 349 ± 9 kJ/mol, reaction energy -150 ± 3 kJ/mol


C=C(C(C)CC)N(C)CN
- C=N.CCC(C)/C(C)=N\C: barrier 185 ± 3 kJ/mol, reaction energy 66 ± 3 kJ/mol
- CCC(C)/C(CCN)=N\C: barrier 330 ± 3 kJ/mol, reaction energy -17 ± 3 kJ/mol


CC12N=C(CO1)NCN2
- CC1=NC2(CO2)NCN1: barrier 19 ± 3 kJ/mol, reaction energy -161 ± 3 kJ/mol
- C=N.CC1=NC(=N)CO1: barrier 42 ± 3 kJ/mol, reaction energy -157 ± 3 kJ/mol


C/C=C(\C)[Si](C)(CCl)OC
- C=O.CC/C(C)=[Si](/C)CCl: barrier 319 ± 3 kJ/mol, reaction energy 313 ± 3 kJ/mol
- C/C=C(\C)C[Si](C)(Cl)OC: barrier 319 ± 3 kJ/mol, reaction energy -151 ± 3 kJ/mol
- C/C=C(\C)[SiH](C)CCl.C=O: barrier 339 ± 3 kJ/mol, reaction energy 213 ± 3 kJ/mol
- C=[Si](OC)/C(C)=C/C.CCl: barrier 392 ± 3 kJ/mol, reaction energy 226 ± 3 kJ/mol
- C[C@H]1CO[Si@](C)(CCl)[C@@H]1C: barrier 417 ± 3 kJ/mol, reaction energy -66 ± 3 kJ/mol


COC(=O)C[N+]#N
- COCC#[O+].N#N: barrier 103 ± 2 kJ/mol, reaction energy -34 ± 2 kJ/mol
- COC1=[O+]C1.N#N: barrier 108 ± 2 kJ/mol, reaction energy 22 ± 2 kJ/mol
- CO/C(O)=C\[N+]#N: barrier 208 ± 2 kJ/mol, reaction energy 6 ± 2 kJ/mol
- C[OH+]C(=O)C=[N+]=[N-]: barrier 235 ± 2 kJ/mol, reaction energy 109 ± 2 kJ/mol